Calculated reaction path (electronic energies, gas phase; ±0.03 eV)

C#CCC#CN(O)CC → C#CCC=C=NO.C=C (loss of ethylene)

Reactant (Å):
C -1.80 -1.56 3.03
C -1.87 -0.52 2.44
C -1.95 0.76 1.73
C -0.88 0.93 0.74
C -0.01 1.04 -0.08
N 1.03 1.21 -0.94
O 0.52 1.53 -2.25
C 1.89 0.02 -1.07
C 1.19 -1.20 -1.63
H -1.74 -2.49 3.55
H -1.93 1.57 2.46
H -2.91 0.83 1.22
H 0.79 2.44 -2.36
H 2.27 -0.17 -0.06
H 2.73 0.32 -1.69
H 0.36 -1.49 -0.99
H 1.89 -2.03 -1.69
H 0.82 -1.00 -2.63

Transition state (Å), 2.07 eV above it:
C -1.44 -2.11 2.44
C -1.67 -1.07 1.88
C -1.95 0.19 1.18
C -0.83 0.57 0.28
C -0.00 1.48 0.00
N 1.16 1.75 -0.51
O 1.01 2.55 -1.69
C 1.83 -0.03 -1.17
C 0.85 -1.04 -1.06
H -1.24 -3.03 2.94
H -2.12 0.98 1.91
H -2.87 0.08 0.60
H 1.82 3.07 -1.67
H 2.66 -0.02 -0.48
H 2.01 0.43 -2.13
H -0.17 -0.41 -0.45
H 1.03 -1.83 -0.34
H 0.35 -1.35 -1.96

Product (Å), at 0.23 eV:
C -1.72 -1.54 3.06
C -1.79 -0.63 2.28
C -1.85 0.46 1.31
C -0.75 0.36 0.28
C 0.10 1.33 0.06
N 0.99 2.18 -0.04
O 0.70 3.18 -1.01
C 1.98 -0.71 -1.85
C 1.42 -1.91 -1.92
H -1.66 -2.34 3.75
H -1.79 1.42 1.83
H -2.82 0.43 0.81
H 1.48 3.74 -0.94
H 2.46 -0.36 -0.94
H 1.96 -0.02 -2.69
H -0.66 -0.54 -0.30
H 1.44 -2.59 -1.08
H 0.94 -2.26 -2.83

Changing bonds at start, saddle and product (Å; atoms numbered as listed): N6-C8 1.47, 2.01, 3.55; C9-H16 1.09, 1.34, 2.97; C4-H16 3.23, 1.39, 1.08


CN(C)CC(C#N)S(C)(=O)=O → CN(C)CC(C#N)=S(C)(=O)O ([1,3] hydrogen shift)

Reactant (Å):
C -0.43 0.27 -1.16
C 1.04 -0.18 -1.16
C 1.23 -1.60 -0.91
N 1.37 -2.73 -0.69
N -1.09 0.04 0.11
C -1.94 1.17 0.47
C -1.86 -1.19 0.12
S 2.05 0.80 -0.01
C 1.80 0.07 1.58
O 3.41 0.60 -0.40
O 1.48 2.12 -0.01
H -0.42 1.33 -1.39
H -0.94 -0.24 -1.99
H 1.50 0.07 -2.12
H -2.75 1.33 -0.25
H -2.38 0.99 1.44
H -1.34 2.08 0.52
H -1.22 -2.04 -0.12
H -2.68 -1.16 -0.61
H -2.29 -1.35 1.10
H 2.36 0.70 2.27
H 0.74 0.08 1.78
H 2.21 -0.93 1.57

Transition state (Å), 2.41 eV above it:
C -0.46 0.32 -1.17
C 0.94 -0.22 -1.00
C 1.09 -1.63 -0.79
N 1.25 -2.77 -0.63
N -1.27 0.17 0.04
C -2.19 1.28 0.19
C -2.00 -1.09 0.05
S 1.88 0.68 0.15
C 2.15 -0.09 1.70
O 3.16 0.49 -0.64
O 1.43 2.03 0.34
H -0.38 1.38 -1.41
H -0.92 -0.18 -2.04
H 2.37 0.13 -1.49
H -2.91 1.35 -0.64
H -2.75 1.16 1.11
H -1.63 2.21 0.25
H -1.31 -1.93 -0.06
H -2.73 -1.14 -0.77
H -2.52 -1.20 0.99
H 2.94 0.46 2.21
H 1.21 -0.03 2.25
H 2.45 -1.13 1.53

Product (Å), at 1.51 eV:
C -0.60 0.50 -1.04
C 0.77 -0.14 -1.05
C 0.98 -1.49 -1.38
N 1.17 -2.61 -1.66
N -1.29 0.34 0.24
C -2.47 1.19 0.27
C -1.68 -1.05 0.46
S 1.88 0.55 -0.07
C 2.01 -0.10 1.56
O 3.28 0.03 -0.57
O 1.78 1.97 0.02
H -0.50 1.57 -1.23
H -1.18 0.07 -1.87
H 3.28 0.02 -1.54
H -3.19 0.94 -0.52
H -2.96 1.09 1.23
H -2.17 2.23 0.14
H -0.80 -1.69 0.46
H -2.37 -1.41 -0.32
H -2.18 -1.13 1.42
H 2.88 0.34 2.05
H 1.08 0.19 2.05
H 2.10 -1.18 1.49

Bond lengths, start to saddle to product (Å; atoms in order): C2-H14 1.09, 1.55, 2.56; O10-H14 2.63, 1.22, 0.97